Calculated reactions and barriers (gas phase, no zero-point energy; products apart; closed-shell steps only; from a machine-learned potential)

reactant: C[C:4](=C=[C:3](C=O)[O:2][CH3:1])CCBr
product: C[CH:4](C#[C:3]C=O)CCBr.[CH2:1]=[O:2]
bonds: broken C1–H5, O2–C3; formed C4–H5
barrier: 240 ± 3 kJ/mol
reaction energy: 68 ± 3 kJ/mol

reactant: COC(=C=C(C)[CH2:1][CH2:2][Br:3])C=O
product: COC(=C=C(C)[CH:1]=[CH2:2])C=O.[BrH:3]
bonds: broken C1–H4, C2–Br3; formed Br3–H4
barrier: 257 ± 3 kJ/mol
reaction energy: 77 ± 3 kJ/mol

reactant: COC(C=O)=[C:1]=C(CCBr)[CH3:2]
product: CO/C(C=O)=[CH:1]/C(CCBr)=[CH2:2]
bonds: broken C2–H3; formed C1–H3
barrier: 270 ± 3 kJ/mol
reaction energy: -32 ± 3 kJ/mol

reactant: CC(=C=[C:2](C=O)[O:1]C)[CH2:3]CBr
product: C/C(C#[C:2]C=O)=[CH:3]/CBr.C[OH:1]
bonds: broken O1–C2, C3–H4; formed O1–H4
barrier: 300 ± 3 kJ/mol
reaction energy: 83 ± 3 kJ/mol

reactant: COC(=C=[C:1](C)[CH2:2]CBr)C=[O:3]
product: CO/C(C#[C:1]C)=C/[O:3][CH2:2]CBr
bonds: broken C1–C2; formed C2–O3
barrier: 304 ± 9 kJ/mol
reaction energy: 94 ± 3 kJ/mol

reactant: CC(=C=[C:3](C=[O:4])[O:2][CH3:1])CCBr
product: CC(=C=[C:3]=C[OH:4])CCBr.[CH2:1]=[O:2]
bonds: broken C1–H5, O2–C3; formed O4–H5
barrier: 313 ± 3 kJ/mol
reaction energy: 122 ± 3 kJ/mol


reactant: C[PH:1][CH2:2][O:3]C(N)=[S:4]
product: C[P:1]=[CH2:2].NC(=[O:3])[SH:4]
bonds: broken P1–H5, C2–O3; formed S4–H5
barrier: 155 ± 2 kJ/mol
reaction energy: 48 ± 2 kJ/mol

reactant: CPCOC([NH2:1])=[S:2]
product: CPCOC(=[NH:1])[SH:2]
bonds: broken N1–H3; formed S2–H3
barrier: 193 ± 2 kJ/mol
reaction energy: 60 ± 2 kJ/mol

reactant: CP[CH2:1][O:2]C(N)=[S:3]
product: CP[CH2:1][S:3]C(N)=[O:2]
bonds: broken C1–O2; formed C1–S3
barrier: 205 ± 2 kJ/mol
reaction energy: -57 ± 2 kJ/mol

reactant: CPC[O:1][C:2](=S)[NH2:3]
product: CPC[OH:1].S=[C:2]=[NH:3]
bonds: broken O1–C2, N3–H4; formed O1–H4
barrier: 228 ± 2 kJ/mol
reaction energy: 86 ± 2 kJ/mol

reactant: C[PH:1][CH2:2][O:3]C(N)=S
product: C[P:1]=[CH2:2].NC(=S)[OH:3]
bonds: broken P1–H4, C2–O3; formed O3–H4
barrier: 256 ± 2 kJ/mol
reaction energy: 52 ± 2 kJ/mol

reactant: C[PH:1]CO[C:2](N)=[S:3]
product: C[P:1]1CO[CH:2](N)[S:3]1
bonds: broken P1–H4; formed P1–S3, C2–H4
barrier: 290 ± 2 kJ/mol
reaction energy: -32 ± 2 kJ/mol